Calculated reactions, lowest barriers found (electronic energies, gas phase; products apart; from a machine-learned potential, ±0.5 kcal/mol)

product, reaction energy, barrier (kcal/mol)

O=C1NSC1CO
C=O.OC12[CH-][S+]1N2	46.9	47.4  (loss of formaldehyde)
N=C=O.OCC=S	1.6	50.8  (retro-[2+2] cycloaddition)
NSC1COC1=O	-1.8	53.5
O[C@@]12NS[C@@H]1CO2	25.9	56.4
O=C1NSCC1O	-15.9	58.0
OC[C-]1[S+]2NC12O	25.7	83.0